Calculated reaction energies (electronic energies, gas phase; reactants and products apart; closed-shell steps only)

Reactions of CC(=O)N(N)CON
  C=NN.CC(=O)ON   energy change 0.56 ± 0.02 eV
  C=C(O)N(N)CON   energy change 1.15 ± 0.02 eV  ([1,3] hydrogen shift)
  CC1(O)NN1CON   energy change 1.35 ± 0.02 eV
  C.NN1CONC1=O   energy change 0.29 ± 0.02 eV  (loss of methane)

* * *

Reactions of NNC(N)OC=O
  N=CNN.O=CO   energy change 0.33 ± 0.02 eV  (loss of formic acid)
  N[C@H]1NN[C@H](O)O1   energy change 0.16 ± 0.02 eV
  NN[C@H]1N[C@H](O)O1   energy change 1.08 ± 0.02 eV

* * *

Reactions of C/C=C1\CC(CC)S1
  C/C=C/CC(=S)CC   energy change 0.06 ± 0.02 eV
  C/C=C\CC(=S)CC   energy change 0.12 ± 0.02 eV
  CC/C=C\C(=S)CC   energy change 0.08 ± 0.02 eV

* * *

Reactions of NC1NSC1=S.NOC(F)C=O
  NO[C@H](F)[C@H]1O[C@H](N)NSC1=S   energy change -1.24 ± 0.04 eV

* * *

Reactions of BrCC1CPO1
  C=CCBr.O=P   energy change 0.96 ± 0.02 eV  (retro-[2+2] cycloaddition)
  C=P.O=CCBr   energy change 1.35 ± 0.02 eV  (retro-[2+2] cycloaddition)
  OC(C=P)CBr   energy change 0.54 ± 0.02 eV

* * *

Reactions of CC(O)N=C1CC1
  CC=O.CCC#N   energy change -1.17 ± 0.02 eV  (loss of acetaldehyde)
  CC=O.N=C1CC1   energy change 0.61 ± 0.02 eV  (loss of acetaldehyde)
  C=C(C)/N=C(\C)O   energy change -1.52 ± 0.02 eV
  C=C(C)/N=C(/C)O   energy change -1.53 ± 0.02 eV
  C/C=N/C1=CC1.O   energy change 1.17 ± 0.02 eV  (loss of water)
  C=C(CC)/N=C/O   energy change -1.29 ± 0.02 eV
  C=CN=C1CC1.O   energy change 0.68 ± 0.02 eV  (loss of water)
  C.O=CN=C1CC1   energy change 0.39 ± 0.02 eV  (loss of methane)

* * *

Reactions of CC1(O)CCCC(=C=O)O1
  CC(=O)CCCC(=O)C=O   energy change -0.58 ± 0.02 eV
  CC(=O)CCCC(O)=C=O   energy change 0.32 ± 0.02 eV
  C=C(O)CCCC(=O)C=O   energy change -0.05 ± 0.02 eV
  C/C(O)=C\CCC(=O)C=O   energy change -0.01 ± 0.02 eV
  C=C(O)CCCC(O)=C=O   energy change 0.85 ± 0.02 eV

* * *

Reactions of C=CC1CNNC(C)=C1OC
  C=C[C@H](C=N)[C@H](OC)C(C)=N   energy change -0.69 ± 0.03 eV

* * *

Reactions of NC1=C(O)OC(F)C1
  N[C@]1(C(=O)O)C[C@@H]1F   energy change -0.01 ± 0.02 eV  ([1,3] shift of a group)
  NC(=C=O)CC(O)F   energy change 0.50 ± 0.02 eV

* * *

Reactions of C=C1CC=NSC(O)S1
  CC(=S)C/C=N\SC=O   energy change -0.40 ± 0.03 eV
  C=C(C/C=[NH+]\[S-])SC=O   energy change -0.03 ± 0.03 eV
  C=C(S)C/C=N\SC=O   energy change -0.23 ± 0.03 eV
  C=C(C/C=N\S)SC=O   energy change -0.12 ± 0.03 eV
  C=C(CCN=S)SC=O   energy change 0.60 ± 0.09 eV

* * *

Reactions of CC1NSC=CN1C
  C/N=C/C=S.CC=N   energy change 0.95 ± 0.03 eV  (retro-[4+2] cycloaddition)
  C/C=N/SC/C=N/C   energy change 0.34 ± 0.02 eV
  CC1NSC[C]N1C   energy change 1.45 ± 0.02 eV  ([1,2] hydrogen shift)
  CC(=N)N(C)CC=S   energy change -0.04 ± 0.03 eV

* * *

Reactions of C=C(N[SiH2]S)ONC
  CNO/C(C)=[NH+]/[SiH2][S-]   energy change -0.30 ± 0.02 eV  ([1,5] hydrogen shift)
  C=N.CC(=O)N[SiH2]S   energy change -1.89 ± 0.02 eV